Easiest calculated reactions found for C=C/C=C\CC=C, by partner (electronic energies, gas phase; relative to separate molecules; closed-shell steps only)

barrier and reaction energy in kcal/mol
nitric acid → C=CC/C=C\C1CON(O)O1   29.8 ± 0.8   -5.3 ± 0.8
hydrogen chloride → C=CCC/C=C\CCl   33.7 ± 0.6   -14.2 ± 0.6
phosphoric acid → C=C/C=C/C(C=C)P(O)(O)(O)O   52.9 ± 0.9   18.7 ± 0.9
water → C=CCC(O)CC=C   58.4 ± 0.3   -10.9 ± 0.3
pyrrole → C=CCC(CC=C)n1cccc1   71.0 ± 0.9   -18.5 ± 0.8